Calculated reaction path (gas phase, electronic energies; from a machine-learned potential, ±0.04 eV)

CS(=O)(=O)c1ccnc(C#N)n1 → C=S(=O)(O)c1ccnc(C#N)n1 ([1,3] hydrogen shift)

Start (Å)
C -1.64 0.19 0.35
C -2.19 -1.08 0.46
N -1.46 -2.19 0.42
C -0.15 -2.01 0.26
N 0.51 -0.85 0.16
C -0.26 0.23 0.21
C 0.66 -3.21 0.20
N 1.31 -4.16 0.13
S 0.58 1.81 0.17
C 1.82 1.58 -1.06
O 1.20 1.99 1.44
O -0.39 2.76 -0.31
H -2.23 1.10 0.36
H -3.26 -1.21 0.59
H 1.34 1.38 -2.01
H 2.36 2.52 -1.09
H 2.46 0.77 -0.75

Saddle point (Å), 2.75 eV above the start
C -1.65 0.14 0.34
C -2.17 -1.12 0.61
N -1.41 -2.21 0.65
C -0.11 -2.03 0.42
N 0.51 -0.88 0.16
C -0.28 0.19 0.14
C 0.73 -3.21 0.46
N 1.39 -4.15 0.47
S 0.52 1.74 -0.23
C 1.74 1.71 -1.39
O 1.48 1.90 0.93
O -0.51 2.72 -0.39
H -2.25 1.04 0.30
H -3.22 -1.26 0.79
H 1.46 2.11 -2.36
H 2.23 2.17 0.02
H 2.22 0.74 -1.40

Product (Å), 1.98 eV from the start
C -1.61 0.17 0.35
C -2.15 -1.08 0.64
N -1.42 -2.19 0.70
C -0.12 -2.03 0.45
N 0.52 -0.90 0.16
C -0.24 0.18 0.12
C 0.70 -3.22 0.51
N 1.36 -4.17 0.56
S 0.59 1.70 -0.40
C 1.58 1.66 -1.65
O 1.51 1.73 0.89
O -0.45 2.69 -0.42
H -2.19 1.07 0.31
H -3.21 -1.19 0.83
H 1.14 1.97 -2.58
H 2.27 2.29 0.67
H 2.39 0.95 -1.60

Changing bonds at start, saddle and product (Å; atoms numbered as listed): C10-H16 1.09, 1.57, 2.50; O11-H16 2.83, 1.21, 0.97